Isomers by computed energy, kcal/mol (gas phase, no zero-point energy; best shapes found; machine-learned potential, ±0.3 kcal/mol)

isomer,energy
CC(C)(C=O)CPF,0.0
CC(C)(CP)C(=O)F,4.0
CC1(C)CPC1(O)F,18.8
C[C@]1(CP)C[C@]1(O)F,34.9

isomer,energy
CC1C(=O)COC1=O,0.0
COC1=CCC(=O)O1,16.9
COC(=O)CC=C=O,19.6
COC(=O)C1CC1=O,38.1
CO/C(O)=C/C=C=O,42.9